Computed barriers and reaction energies (gas phase, no zero-point energy; reactants and products apart; ±0.8 kcal/mol)

O=C[CH2:1][N:2]1C[O:3]1.S=C1CN=CO1>>O=C/[CH:1]=[N:2]/C[OH:3].S=C1CN=CO1
broken C1-H4, N2-O3; formed O3-H4
energy change -47 kcal/mol   Ea = 28 kcal/mol

C1ON1C[CH:4]=[O:3].S=C1O[CH:2]=N[CH2:1]1>>S=C1O[C@H:2]([C@H:4](CN2CO2)[OH:3])N=[CH:1]1
broken C1-H5; formed C2-C4, H5-O3
energy change -19 kcal/mol   Ea = 36 kcal/mol